Computed reactions, easiest found (electronic energies, gas phase; ±0.6 kcal/mol)

reaction, barrier, reaction energy (kcal/mol)
N#CC1=N[C@]12SC[C@H]2Br -> N#C[C@@]12N=C1[C@H](Br)CS2 | 52.6 | 0.3